C=C(C)C#N with 5 partners: lowest computed barriers found (gas phase, no zero-point energy; relative to separate molecules; closed-shell steps only; ±0.5 kcal/mol)

| partner | products | barrier (kcal/mol) | reaction energy (kcal/mol) |
|---|---|---|---|
| acetic acid | CC(=O)OCC(C)C#N | 37.1 | -13.1 |
| methylamine | CNCC(C)=C=N | 45.2 | 9.2 |
| ammonia | CC(C#N)CN | 47.0 | -13.9 |
| silane | CC(C)=C=N[SiH3] | 48.3 | -17.8 |
| trimethylamine | C=C(C)/C(=N/C)N(C)C | 78.3 | -3.1 |